Easiest reactions found, calculated (gas phase, electronic energies; reactants and products apart; closed-shell steps only)

Reactant: C=CC(N)/C(C)=C\N(O)S
Product: C=C[C@@H](N)[C@H](C)/C=[N+](\[O-])S
Barrier: 49.3 ± 0.7 kcal/mol
Reaction energy: -0.5 ± 0.7 kcal/mol

Reactant: C=NC(Cl)(Br)C#CN1CPC1
Product: C=NC(Cl)(Br)/C=[C-]/[N+]12CP1C2
Barrier: 42.2 ± 0.8 kcal/mol
Reaction energy: 27.1 ± 0.8 kcal/mol

Reactant: C=NC(Cl)(Br)C#CN1CPC1
Product: C=NC#CC(Cl)(Br)N=C.C=P
Barrier: 49.0 ± 2.1 kcal/mol
Reaction energy: 22.1 ± 0.8 kcal/mol

Reactant: CC[C@@H](O)[C@H](C)P
Product: C/C=C\CC.OP
Barrier: 63.0 ± 0.5 kcal/mol
Reaction energy: 11.3 ± 0.5 kcal/mol

Reactant: CC[C@@H](O)[C@H](C)P
Product: CC/C=C(/C)P.O
Barrier: 66.8 ± 0.5 kcal/mol
Reaction energy: 11.4 ± 0.5 kcal/mol

Reactant: CC[C@@H](O)[C@H](C)P
Product: C/C=C/C(C)P.O
Barrier: 69.3 ± 0.5 kcal/mol
Reaction energy: 11.7 ± 0.5 kcal/mol

Reactant: CC[C@@H](O)[C@H](C)P
Product: CC[C@H](P)[C@@H](C)O
Barrier: 82.2 ± 0.5 kcal/mol
Reaction energy: 0.0 ± 0.5 kcal/mol

Reactant: CC[C@@H](O)[C@H](C)P
Product: C.CCC(O)C=P
Barrier: 88.5 ± 2.1 kcal/mol
Reaction energy: 19.7 ± 0.5 kcal/mol

Reactant: CC[C@@H](O)[C@H](C)P
Product: CCC=O.CCP
Barrier: 89.2 ± 0.5 kcal/mol
Reaction energy: 12.7 ± 0.5 kcal/mol

Reactant: CC[C@@H](O)[C@H](C)P
Product: CC.CC(P)C=O
Barrier: 89.5 ± 0.5 kcal/mol
Reaction energy: 11.1 ± 0.5 kcal/mol

Reactant: CC[C@@H](O)[C@H](C)P
Product: CCC(CC)OP
Barrier: 94.8 ± 0.5 kcal/mol
Reaction energy: -5.0 ± 0.5 kcal/mol

Reactant: C=NC(C)(Br)C(C)=O
Product: Br.C=NC(=C)C(C)=O
Barrier: 37.4 ± 0.6 kcal/mol
Reaction energy: 21.5 ± 0.6 kcal/mol

Reactant: C=NC(C)(Br)C(C)=O
Product: CC1(C)OCN=C1Br
Barrier: 66.6 ± 0.6 kcal/mol
Reaction energy: -3.0 ± 0.6 kcal/mol

Reactant: C=NC(C)(Br)C(C)=O
Product: C=NC(CBr)C(C)=O
Barrier: 66.7 ± 0.6 kcal/mol
Reaction energy: 4.5 ± 0.6 kcal/mol

Reactant: C=NC(C)(Br)C(C)=O
Product: C=NC(C)(Br)C(=C)O
Barrier: 72.5 ± 0.6 kcal/mol
Reaction energy: 12.0 ± 0.6 kcal/mol

Reactant: CN(O)C(=O)SC(C)(C)N
Product: CC(C)=N.CN(O)C(O)=S
Barrier: 15.6 ± 0.7 kcal/mol
Reaction energy: 19.8 ± 0.7 kcal/mol

Reactant: CN(O)C(=O)SC(C)(C)N
Product: C=C(C)N.CN(O)C(O)=S
Barrier: 31.4 ± 0.7 kcal/mol
Reaction energy: 23.7 ± 0.7 kcal/mol

Reactant: CN(O)C(=O)SC(C)(C)N
Product: C=NC(=O)SC(C)(C)N.O
Barrier: 70.3 ± 0.7 kcal/mol
Reaction energy: -11.6 ± 0.7 kcal/mol

Reactant: CC1=C(CS)N1.CS/C(C)=C/O
Product: CS[C@@](C)(C=O)[C@@]1(C)N[C@@H]1CS
Barrier: 12.4 ± 0.9 kcal/mol
Reaction energy: -63.6 ± 0.8 kcal/mol

Reactant: CC1(C)CC(=S)C[SiH2]1
Product: C=C(S)C[SiH2]C(=C)C
Barrier: 51.2 ± 0.6 kcal/mol
Reaction energy: 18.0 ± 0.6 kcal/mol

Reactant: CC1(C)CC(=S)C[SiH2]1
Product: CC1(C)C=C(S)C[SiH2]1
Barrier: 58.5 ± 0.6 kcal/mol
Reaction energy: 1.3 ± 0.6 kcal/mol

Reactant: C=C(Cl)OC.CC1=C([SiH3])P1
Product: CO[C@@H](Cl)C[C@]1(C)P=C1[SiH3]
Barrier: 23.6 ± 0.7 kcal/mol
Reaction energy: -30.7 ± 0.7 kcal/mol

Reactant: C=C(Cl)OC.CC1=C([SiH3])P1
Product: CO[C@@](C)(Cl)[C@]1([SiH3])P=C1C
Barrier: 29.6 ± 0.7 kcal/mol
Reaction energy: -30.9 ± 0.7 kcal/mol

Reactant: C=C(Cl)OC.CC1=C([SiH3])P1
Product: CO[C@@](C)(Cl)[C@@]1([SiH3])P=C1C
Barrier: 31.0 ± 2.1 kcal/mol
Reaction energy: -30.4 ± 0.7 kcal/mol